Isomers, calculated energies in kcal/mol (gas phase, no zero-point energy; best shapes found; ±0.5 kcal/mol)

| isomer | energy |
|---|---|
| CNP(=N)(CO)C(C)C | 0.0 |
| C=P(O)(NNC)C(C)C | 23.1 |
| CNNP(CO)C(C)C | 34.4 |

---

| isomer | energy |
|---|---|
| C#CCN(C)C(C)=N | 0.0 |
| C=C=CN/C(C)=N\C | 0.8 |
| C#CCN(C)C(=C)N | 9.6 |

---

| isomer | energy |
|---|---|
| N#CC(=S)/C=P\N | 0.0 |
| N#CC1=CPNS1 | 7.3 |
| N#CC12CP1NS2 | 24.1 |
| N=C=C1C=PNS1 | 29.6 |
| N#CC(=S)C=[PH]=N | 30.0 |

---

| isomer | energy |
|---|---|
| C/C=C(/C)CCC=O | 0.0 |
| C/C=C1\CCCOC1 | 0.9 |
| C=C(CC)CCC=O | 1.6 |
| C[C@H]1[C@@H]2CCCO[C@H]12 | 10.3 |